Calculated barriers (electronic energies, gas phase)

{
  "reactant": "C=NCC(F)=C=CCl",
  "reactions_kcal_mol": [
    {
      "product": "C#N.C=C(F)/C=C\\Cl",
      "barrier": 39.4,
      "error": 0.6,
      "type": "loss of hydrogen cyanide"
    },
    {
      "product": "C=NCC(Cl)C#CF",
      "barrier": 40.4,
      "error": 0.6,
      "type": "[3,3] sigmatropic shift"
    },
    {
      "product": "CN1CC1(F)C#CCl",
      "barrier": 52.2,
      "error": 0.6
    },
    {
      "product": "C#C/C(F)=C\\N=C.Cl",
      "barrier": 53.1,
      "error": 0.6,
      "type": "loss of hydrogen chloride"
    },
    {
      "product": "C=NC=C=C=CCl.F",
      "barrier": 70.4,
      "error": 0.6,
      "type": "loss of hydrogen fluoride"
    }
  ]
}

* * *

{
  "reactant": "c1c[nH]c(-c2cccs2)c1",
  "reactions_kcal_mol": [
    {
      "product": "C1=CC(c2cccs2)=NC1",
      "barrier": 47.9,
      "error": 0.7,
      "type": "[1,5] hydrogen shift"
    },
    {
      "product": "C1=CC(c2cccs2)N=C1",
      "barrier": 50.8,
      "error": 0.7,
      "type": "[1,5] hydrogen shift"
    },
    {
      "product": "C1=C/C(=C2/CC=CS2)N=C1",
      "barrier": 58.5,
      "error": 0.7,
      "type": "hydrogen shift"
    }
  ]
}

* * *

{
  "reactant": "N=C(F)C1C=CN1N",
  "reactions_kcal_mol": [
    {
      "product": "N=C(F)/C=C\\C=N\\N",
      "barrier": 23.3,
      "error": 0.6,
      "type": "ring opening"
    },
    {
      "product": "C=CC(N=N)C(=N)F",
      "barrier": 57.0,
      "error": 2.1
    },
    {
      "product": "N#CF.NN1C=CC1",
      "barrier": 60.5,
      "error": 0.6
    },
    {
      "product": "N[C@@]1(F)NN2C=C[C@@H]21",
      "barrier": 63.6,
      "error": 0.6
    }
  ]
}

* * *

{
  "reactant": "CC(C)c1ccc(C2CO2)[nH]1",
  "reactions_kcal_mol": [
    {
      "product": "CC(C)c1ccc(CC=O)[nH]1",
      "barrier": 46.1,
      "error": 2.1
    },
    {
      "product": "CC(C)[C@@H]1C=CC([C@H]2CO2)=N1",
      "barrier": 49.7,
      "error": 0.8,
      "type": "[1,5] hydrogen shift"
    },
    {
      "product": "CC(C)C12C=CC(=CCO1)N2",
      "barrier": 64.0,
      "error": 0.8,
      "type": "[1,5] shift of a group"
    },
    {
      "product": "CC(=O)c1ccc(C(C)C)[nH]1",
      "barrier": 65.7,
      "error": 2.2
    },
    {
      "product": "CC(C)c1ccc(C2[CH-][OH+]2)[nH]1",
      "barrier": 73.1,
      "error": 0.8,
      "type": "[1,2] hydrogen shift"
    },
    {
      "product": "CC(C)C1=CC/C(=C\\C=O)N1",
      "barrier": 74.0,
      "error": 2.2
    },
    {
      "product": "CC(C)C=C=CC(=N)C1CO1",
      "barrier": 106.0,
      "error": 0.8
    }
  ]
}